Computed reactions and their energies (gas phase, electronic energies; relative to separate molecules; products in contact; from a machine-learned potential, ±9 kJ/mol)

Reactions of NCOCl.SC1=CSC1
* NC[O-].[SH+]=C1CSC1Cl, energy change 105 kJ/mol  (halogen transfer)